Computed reactions, easiest found (gas phase, no zero-point energy; products apart)

CC1(CCO)C[SiH2]C1

| product | barrier (kcal/mol) | reaction energy (kcal/mol) |
|---|---|---|
| CC1(C)CCO[SiH2]C1 | 35.6 ± 0.6 | -45.3 ± 0.6 |
| C=C(C)CCO.C=[SiH2] | 64.3 ± 2.1 | +45.9 ± 0.6 |
| C=CC1(C)C[SiH2]C1.O | 70.5 ± 0.6 | +10.9 ± 0.6 |
| CC[C@@]1(C)C[Si@@H](O)C1 | 79.3 ± 0.6 | -45.8 ± 0.6 |
| C=O.CC1(C)C[SiH2]C1 | 91.6 ± 0.6 | +17.2 ± 0.6 |